Easiest calculated reactions found for CSNC(C)=O, by partner (electronic energies, gas phase; reactants and products apart; ±0.6 kcal/mol)

| partner | products | barrier (kcal/mol) | reaction energy (kcal/mol) |
|---|---|---|---|
| methylamine | CN.CS/N=C(/C)O | 24.8 | 8.8 |
| hydrogen fluoride | CSNC(C)(O)F | 26.4 | -1.1 |
| nitrone | CSNC(=O)CCN(C)O | 41.1 | -19.8 |
| methanol | C=C(O)NSC.CO | 36.6 | 23.4 |
| methanethiol | CSNC(C)(O)SC | 35.0 | 0.3 |
| ethanol | CCOC(C)(O)NSC | 40.3 | -1.1 |
| aniline | CSN[C@](C)(O)[C@@H]1C=CC=CC1=N | 44.2 | 24.2 |